Easiest reactions found, calculated (gas phase, no zero-point energy; relative to separate molecules; products apart, ions in contact; closed-shell steps only; machine-learned potential)

Reactant: CON/C(CF)=C(\C)N
Product: C=O.CC(N)C(=N)CF
Barrier: 0.89 ± 0.03 eV
Reaction energy: -1.02 ± 0.03 eV

Reactant: CCC(Cl)C=S.NN1C=CCC1
Product: CC[C@H](Cl)CS[C@H]1C=CCN1N
Barrier: 0.79 ± 0.04 eV
Reaction energy: -0.96 ± 0.04 eV

Reactant: CO[C@]1(C)C(=O)C(=S)[C@@H]1N=O
Product: C=C(OC)C(=O)C(=S)/C=N/O
Barrier: 1.47 ± 0.03 eV
Reaction energy: -1.17 ± 0.03 eV

Reactant: CO[C@]1(C)C(=O)C(=S)[C@@H]1N=O
Product: COC1(C)C(=O)C(=S)/C1=[NH+]\[O-]
Barrier: 2.21 ± 0.09 eV
Reaction energy: -0.48 ± 0.03 eV

Reactant: CO[C@]1(C)C(=O)C(=S)[C@@H]1N=O
Product: COC1(C)C(=O)C(=S)/C1=N\O
Barrier: 2.26 ± 0.03 eV
Reaction energy: -0.77 ± 0.03 eV

Reactant: CO[C@]1(C)C(=O)C(=S)[C@@H]1N=O
Product: COC1(C)C(=O)C(S)=C1N=O
Barrier: 2.59 ± 0.03 eV
Reaction energy: -0.43 ± 0.09 eV

Reactant: N#CC1SC1=O.NPC(O)(F)S
Product: N=C(O[C@](F)(S)PN)[C@H]1SC1=O
Barrier: 2.04 ± 0.04 eV
Reaction energy: -0.46 ± 0.04 eV

Reactant: C=C[C@H]([C@H](C)O)[C@H](C)CC
Product: C/C=C/C(C)CC.CC=O
Barrier: 1.95 ± 0.02 eV
Reaction energy: 0.52 ± 0.02 eV

Reactant: C=C[C@H]([C@H](C)O)[C@H](C)CC
Product: C/C=C\C(C)CC.CC=O
Barrier: 1.96 ± 0.02 eV
Reaction energy: 0.54 ± 0.02 eV

Reactant: C=C[C@H]([C@H](C)O)[C@H](C)CC
Product: C.C=C[C@H](C=O)[C@H](C)CC
Barrier: 3.96 ± 0.02 eV
Reaction energy: 0.59 ± 0.02 eV

Reactant: C=C[C@H]([C@H](C)O)[C@H](C)CC
Product: C.C=C/C(=C\O)C(C)CC
Barrier: 4.73 ± 0.02 eV
Reaction energy: 0.71 ± 0.02 eV

Reactant: CC/C(=C(\C)O)C(C)(N)O
Product: CC/C(C(C)=O)=C(\C)O.N
Barrier: 1.81 ± 0.03 eV
Reaction energy: -0.15 ± 0.03 eV

Reactant: CS[C@]1(N)C[C@H]1F
Product: CSC(=N)C(C)F
Barrier: 2.01 ± 0.02 eV
Reaction energy: -0.97 ± 0.02 eV

Reactant: CS[C@]1(N)C[C@H]1F
Product: CS[C@]1([NH3+])[CH-][C@H]1F
Barrier: 2.77 ± 0.02 eV
Reaction energy: 2.41 ± 0.02 eV

Reactant: CS[C@]1(N)C[C@H]1F
Product: CS.N=C1CC1F
Barrier: 2.86 ± 0.02 eV
Reaction energy: 1.51 ± 0.02 eV

Reactant: CS[C@]1(N)C[C@H]1F
Product: CSC1CC1=N.F
Barrier: 2.99 ± 0.02 eV
Reaction energy: 0.76 ± 0.02 eV

Reactant: CS[C@]1(N)C[C@H]1F
Product: CSC1(N)C=C1.F
Barrier: 3.28 ± 0.02 eV
Reaction energy: 1.48 ± 0.02 eV

Reactant: CC(F)C(C)(C)ON
Product: C=C(C)C(C)F.NO
Barrier: 2.80 ± 0.02 eV
Reaction energy: 0.85 ± 0.02 eV

Reactant: CC(F)C(C)(C)ON
Product: CC(=O)C(C)(C)F.N
Barrier: 2.89 ± 0.09 eV
Reaction energy: -1.61 ± 0.02 eV

Reactant: CC(F)C(C)(C)ON
Product: CC(C)=C(C)F.NO
Barrier: 3.00 ± 0.02 eV
Reaction energy: 0.75 ± 0.02 eV

Reactant: C=C[SiH](O)/C(C)=C/C(=C)C
Product: CC1=C[C@]2(C)[C@H](CC1)[Si@H]2O
Barrier: 1.91 ± 0.03 eV
Reaction energy: -0.15 ± 0.03 eV

Reactant: C=C[SiH](O)/C(C)=C/C(=C)C
Product: C=C(C)[C@H]1CC[Si@H](O)C1=C
Barrier: 2.88 ± 0.09 eV
Reaction energy: -0.59 ± 0.03 eV

Reactant: C=C[SiH](O)/C(C)=C/C(=C)C
Product: C=C[SiH](O)C/C=C\C(=C)C
Barrier: 3.02 ± 0.03 eV
Reaction energy: -0.04 ± 0.03 eV

Reactant: C=C[SiH](O)/C(C)=C/C(=C)C
Product: C.C=C=CC(=C)[SiH](O)C=C
Barrier: 3.94 ± 0.03 eV
Reaction energy: 1.36 ± 0.03 eV

Reactant: C=C(Cl)[C@H]1C[C@]1(S)N=O
Product: C/C(Cl)=C\CC(=S)N=O
Barrier: 0.99 ± 0.03 eV
Reaction energy: -0.26 ± 0.09 eV

Reactant: C=C(Cl)[C@H]1C[C@]1(S)N=O
Product: C/C(Cl)=C/CC(=S)N=O
Barrier: 1.26 ± 0.03 eV
Reaction energy: -0.32 ± 0.09 eV

Reactant: C=[O+]COC
Product: C[O+]1COC1
Barrier: 1.17 ± 0.01 eV
Reaction energy: 0.74 ± 0.01 eV

Reactant: C=[O+]COC
Product: C1=[O+]COC1.[H][H]
Barrier: 2.27 ± 0.01 eV
Reaction energy: 0.71 ± 0.01 eV

Reactant: C=[O+]COC
Product: CCOC#[O+].[H][H]
Barrier: 3.58 ± 0.09 eV
Reaction energy: 0.24 ± 0.01 eV

Reactant: C=[O+]COC
Product: C=[O+]C.[CH]O
Barrier: 4.05 ± 0.01 eV
Reaction energy: 2.86 ± 0.01 eV

Reactant: C=C=NCCC(C)C=C
Product: C=CC(C)C=C.CC#N
Barrier: 1.70 ± 0.03 eV
Reaction energy: -0.36 ± 0.03 eV

Reactant: C=C=NCCC(C)C=C
Product: C=C1CCC(C)CC=N1
Barrier: 1.87 ± 0.03 eV
Reaction energy: -1.25 ± 0.03 eV

Reactant: C=C=NCCC(C)C=C
Product: C=C=NC[C@H]1CC[C@H]1C
Barrier: 3.57 ± 0.09 eV
Reaction energy: 0.10 ± 0.03 eV

Reactant: C=C=NCCC(C)C=C
Product: C=C=N[C@H]1CC[C@H](C)C1
Barrier: 4.34 ± 0.03 eV
Reaction energy: -0.82 ± 0.03 eV